Calculated relative energies of isomers, kcal/mol (electronic energies, gas phase; best shapes found; ±0.6 kcal/mol)

isomer,energy
CSC/C(=C/N)C(N)=O,0.0
N/C(O)=C1\CSCC1N,11.6
CSC/C(C=N)=C(\N)O,12.0
CSC/C(=C/N)C(=N)O,16.9